Calculated reactions, lowest barriers found (gas phase, electronic energies; products in contact; machine-learned potential, ±0.3 kcal/mol)

From CC(=O)CC(C)([O-])O
- C=C(C)O.CC(=O)[O-]: barrier 9.2 kcal/mol, ΔE -19.5 kcal/mol
- C=C([O-])CC(C)(O)O: barrier 10.9 kcal/mol, ΔE -5.5 kcal/mol
- C/C([O-])=C\C(C)(O)O: barrier 35.0 kcal/mol, ΔE 7.6 kcal/mol
- [CH2-]C(O)(O)CC(C)=O: barrier 48.8 kcal/mol, ΔE 33.5 kcal/mol